Substituent effects on [R]C(=O)CC=O (loss of ketene), calculated (electronic energies, gas phase; products apart; closed-shell steps only; lowest routes found)

R = aminomethyl: NCC(=O)CC=O → C=C=O.NCC=O

| R | barrier (kcal/mol) | reaction energy (kcal/mol) |
|---|---|---|
| methoxymethyl | 71.0 ± 0.4 | 26.1 ± 0.3 |
| 2-thienyl | 73.9 ± 0.7 | 25.5 ± 0.7 |
| allyl | 68.0 ± 0.3 | 25.9 ± 0.3 |
| aminomethyl | 70.1 ± 0.5 | 25.9 ± 0.5 |
| ethyl | 68.7 ± 0.3 | 25.7 ± 0.3 |
| tert-butyl | 70.3 ± 0.4 | 25.1 ± 0.4 |
| carbamoyl | 65.5 ± 0.6 | 26.8 ± 0.6 |